Calculated reactions (gas phase, electronic energies; reactants and products apart; closed-shell steps only)

OCC1(O)[CH:3]=[CH:4]1.O[C@H]1S[C@@H:2]1C#[CH:1]>>OC[C@@]1(O)[CH2:3][C@@H:4]1[CH:1]=C=[C:2]1S[C@@H]1O
broken C2–H5; formed C1–C4, H5–C3
barrier 112 ± 4 kJ/mol   energy change -187 ± 4 kJ/mol

OC1(C[OH:3])C=C1.O[C@H]1S[C@@H]1[C:2]#[CH:1]>>O[C@H]1S[C@@H]1/[CH:2]=[CH:1]/[O:3]CC1(O)C=C1
broken O3–H4; formed C1–O3, C2–H4
barrier 197 ± 4 kJ/mol   energy change -137 ± 4 kJ/mol

CC[C@H]1[C@H](C#N)[O:3][CH2:2][NH:1]1>>CC[C@@H]([C@H](C#N)[OH:3])[N:1]=[CH2:2]
broken N1–H4, C2–O3; formed O3–H4
barrier 229 ± 3 kJ/mol   energy change 27 ± 3 kJ/mol

CCC[N:2](C#[CH:1])[O:3][CH3:4]>>CCC[N:2]=C=[CH2:1].[O:3]=[CH2:4]
broken N2–O3, C4–H5; formed C1–H5
barrier 109 ± 2 kJ/mol   energy change -162 ± 2 kJ/mol

CO[N:2](C#[CH:1])[CH2:3][CH2:4]C>>CO[N:2]=C=[CH2:1].C[CH:4]=[CH2:3]
broken N2–C3, C4–H5; formed C1–H5
barrier 201 ± 2 kJ/mol   energy change 19 ± 2 kJ/mol

C=C[C@H](CF)[C@:1]1(C)[S:2][C@@H:3]1C>>C=CC(CF)/[C:1](C)=[C:3](\C)[SH:2]
broken C1–S2, C3–H4; formed S2–H4
barrier 235 ± 9 kJ/mol   energy change 15 ± 3 kJ/mol

C=C[C@H](CF)[C@]1(C)[S:1][C@@H:2]1[CH3:3]>>C=C[C@H](CF)[C@](C)([SH:1])[CH:2]=[CH2:3]
broken S1–C2, C3–H4; formed S1–H4
barrier 275 ± 3 kJ/mol   energy change 36 ± 3 kJ/mol